Computed reactions and their energies (electronic energies, gas phase; reactants and products apart; closed-shell steps only; ±4 kJ/mol)

O=C(O)[CH2:1]S(=O)(Cl)=[O:2].O=[N+]([OH:3])[O-:4] → O=C(O)[CH:1]=S(=O)(Cl)[OH:2].[O-][N+](=[O:3])[OH:4] (exchange): broken C1–H5, O3–H6; formed O2–H6, H5–O4; ΔE = 155 kJ/mol

O=S(=O)(Cl)C[C:1](O)=[O:2].O[N+](=[O:3])[O-:4] → O=S(=O)(Cl)C[C:1]1(O)[O:2][O:4]N(O)[O:3]1 ([3+2] cycloaddition): formed C1–O3, O2–O4; ΔE = 252 kJ/mol


F[B:3](F)[F:4].O=S(=O)(Cl)C[C:1](O)=[O:2] → O=S(=O)(Cl)C[C:1](O)([O:2][B:3](F)F)[F:4] (two become one): broken B3–F4; formed C1–F4, O2–B3; ΔE = 22 kJ/mol

F[B:2](F)[F:3].O=C(CS(=O)(=O)Cl)[OH:1] → O=C(CS(=O)(=O)Cl)[O:1][B:2](F)F.[FH:3] (exchange): broken O1–H4, B2–F3; formed O1–B2, H4–F3; ΔE = 51 kJ/mol


CO[OH:3].O=[N+]([O-])C[S:1](=O)(Cl)=[O:2] → CO[O:3][S:1](=O)(Cl)(C[N+](=O)[O-])[OH:2] (addition): broken O3–H4; formed S1–O3, O2–H4; ΔE = 125 kJ/mol

CO[OH:4].O=S(=O)(Cl)[CH2:1][N+:2]([O-])=[O:3] → CO[O:4][CH2:1]S(=O)(=O)Cl.O=[N:2][OH:3] (exchange): broken C1–N2, O4–H5; formed C1–O4, O3–H5; ΔE = -42 kJ/mol


C=NO/C(=C(\CC)C(C)=[NH:2])[NH2:1] → C=NOC(/C(CC)=C(/C)[NH2:2])=[NH:1] ([1,5] hydrogen shift): broken N1–H3; formed N2–H3; ΔE = -22 kJ/mol


O=S(=O)(Cl)Cc1cc[n:1][cH:2]c1.[N+](#[CH:3])[O-:4] → O=S(=O)(Cl)CC1=C[CH:2]2[N:1](C=C1)[CH:3]=N[O:4]2 (cycloaddition): formed N1–C3, C2–O4; ΔE = -59 kJ/mol

C#[N+:3][O-:4].O=[S:1](Cl)(Cc1ccncc1)=[O:2] → C#[N:3].O=[S:1]1(Cl)(Cc2ccncc2)[O:2][O:4]1 (exchange): broken N3–O4; formed S1–O4, O2–O4; ΔE = 198 kJ/mol


CC(=S)/[N:1]=[CH:2]\N.C[C:3]1=N[CH2:4]N1O → CC(=S)[NH:1][C@@H:2](N)[C@:3]1(C)N=[CH:4]N1O (addition): broken C4–H5; formed N1–H5, C2–C3; ΔE = -73 kJ/mol